Calculated reactions (gas phase, no zero-point energy; relative to separate molecules; closed-shell steps only; from a machine-learned potential)

# C/C=C/N=O.CC(C=O)C=O

| product | barrier (eV) | kind |
|---|---|---|
| CC(/C=N\O)C(C)(C=O)C=O | 1.20 ± 0.03 | addition |
| C[C@H](C=O)C(=O)[C@H](C)/C=N\O | 1.32 ± 0.04 | addition |

# C#CC1(C(=C)S)CC1

| product | barrier (eV) | kind |
|---|---|---|
| C#CC1=C(S)CCC1 | 2.07 ± 0.09 | [1,3] shift of a group |
| C#CC1(C(C)=S)CC1 | 2.35 ± 0.02 | [1,3] hydrogen shift |
| C#C/C(C=C)=C(/C)S | 2.46 ± 0.09 |  |
| SC1=C2CCC2=CC1 | 2.62 ± 0.09 |  |
| C=C(S)[C@]12C[C@H]1C2=C | 3.88 ± 0.09 |  |
| C=C=C(C=C)C(=C)S | 4.02 ± 0.10 |  |

# N[C@H]1C(=S)[C@@H]2CO[C@H]12

| product | barrier (eV) | kind |
|---|---|---|
| N/C=C(/[S-])C1C=[O+]C1 | 1.35 ± 0.03 | ring opening |
| N=C[C@H]1OC[C@H]1C=S | 3.01 ± 0.09 |  |

# C=C(CCl)C(F)Cl

| product | barrier (eV) | kind |
|---|---|---|
| F[C@H]1C[C@@]1(Cl)CCl | 2.79 ± 0.02 |  |
| F[C@]1(CCl)C[C@H]1Cl | 3.08 ± 0.02 |  |
| C/C(=C/Cl)C(F)Cl | 3.39 ± 0.02 | [1,3] hydrogen shift |
| Cl.FC(Cl)C1=CC1 | 3.51 ± 0.02 | loss of hydrogen chloride |